Calculated reaction energies (gas phase, no zero-point energy; reactants and products apart; machine-learned potential)

# C=C(C)C(=O)S.CO/C(N)=N\N
1. COC(=N)N(N)C(C)(C)C(=O)S; ΔE = -21.1 ± 0.8 kcal/mol

---

# CN(C)C1=CC1C(F)(F)F
1. CN(C)[C]/C=C\C(F)(F)F; ΔE = 3.9 ± 0.7 kcal/mol
2. CN(C)C1=CC1=C(F)F.F; ΔE = 39.9 ± 0.7 kcal/mol
3. C[NH+](C)C1=C[C-]1C(F)(F)F; ΔE = 62.5 ± 0.7 kcal/mol

---

# CCC1C=C1c1ccco1
1. C/C=C\C=C=C1CC=CO1; ΔE = 1.5 ± 0.4 kcal/mol
2. C/C=C/C=C=C1CC=CO1; ΔE = 0.3 ± 0.4 kcal/mol

---

# C=C(O)OC(C)[SiH3]
1. C=C[SiH3].CC(=O)O; ΔE = -14.4 ± 0.5 kcal/mol
2. CC(=O)O.CC=[SiH2]; ΔE = 3.5 ± 0.5 kcal/mol
3. C=C1O[SiH2]C(C)O1.[H][H]; ΔE = -9.1 ± 0.5 kcal/mol
4. C=C=O.CC(O)[SiH3]; ΔE = 14.0 ± 0.5 kcal/mol
5. CC(=O)OC(C)[SiH3]; ΔE = -27.9 ± 0.5 kcal/mol
6. C/C(O)=[O+]\C(C)[SiH2-]; ΔE = 44.4 ± 0.5 kcal/mol